Computed reactions and their energies (gas phase, no zero-point energy; reactants and products apart; closed-shell steps only; ±3 kJ/mol)

Reactions of C=C1COCC(SN)C1
- C=C(C)CC(C=O)SN: energy change -6 kJ/mol
- C=C(CO)CC(=C)SN: energy change 45 kJ/mol
- C[C@@]12COC[C@]1(SN)C2: energy change 16 kJ/mol
- C=C(C=O)CC(C)SN: energy change -12 kJ/mol

Reactions of C=C1NS[C@@H](C)C[C@]1(C)OC
- C=O.CC1=C(C)NSC(C)C1: energy change 37 kJ/mol  (loss of formaldehyde)
- C=C1[NH+]([S-])C(C)CC1(C)OC: energy change 70 kJ/mol  ([1,2] shift of a group)
- CO[C@@]1(C)C[C@H](C)SN2C[C@@H]21: energy change 68 kJ/mol

Reactions of ClC1=CNCCS1
- C=C.N=CC(=S)Cl: energy change 141 kJ/mol  (retro-[4+2] cycloaddition)
- ClC1=C[N-]CC[SH+]1: energy change 214 kJ/mol  (hydrogen shift)
- C/C=[NH+]\C=C(/[S-])Cl: energy change 56 kJ/mol
- C=CSC(Cl)C=N: energy change 69 kJ/mol
- C=CNCC(=S)Cl: energy change 56 kJ/mol
- C=N/C=C(/Cl)SC: energy change 79 kJ/mol

Reactions of C1COCSSC1
- S=COCCCS: energy change 31 kJ/mol
- C=CCOCSS: energy change 86 kJ/mol
- C1CSSC1.C=O: energy change 56 kJ/mol  (loss of formaldehyde)

Reactions of CCN(SC)C(F)F
- C=S.CCNC(F)F: energy change 79 kJ/mol
- C=C.CSNC(F)F: energy change 93 kJ/mol  (loss of ethylene)
- CC/N=C\F.CSF: energy change 121 kJ/mol

Reactions of C=CC(S)(C#CC)OC
- C=CC(=S)C#CC.CO: energy change 29 kJ/mol  (loss of methanol)
- C=O.CC#C/C(S)=C\C: energy change 15 kJ/mol  (loss of formaldehyde)
- C=CC(S)=C=CC.C=O: energy change 29 kJ/mol  (loss of formaldehyde)
- C=C=C1[C@@H](C)[C@]1(S)OC: energy change 60 kJ/mol
- C#CC.C=CC(=S)OC: energy change 18 kJ/mol
- C=CC1(OC)S/C1=C/C: energy change -55 kJ/mol
- C#C.CC=C=C(S)OC: energy change 162 kJ/mol  (loss of acetylene)

Reactions of CCSN.FC(F)=CCl
- CCSNC(F)(F)CCl: energy change -152 kJ/mol  (addition)
- CC(SN)C(F)(F)CCl: energy change -159 kJ/mol  (addition)
- NSCCC(F)(F)CCl: energy change -152 kJ/mol  (addition)

Reactions of CCC1(OC)CCCC=C1Cl
- C=O.CCC1=C(Cl)CCCC1: energy change 33 kJ/mol  (loss of formaldehyde)
- CCC1=C(Cl)C=CCC1.CO: energy change 57 kJ/mol  (loss of methanol)
- CC.COC1=CCCC=C1Cl: energy change 84 kJ/mol  (loss of ethane)
- C=C.C[OH+]C1=C(Cl)[CH-]CCC1: energy change 422 kJ/mol  (loss of ethylene)